CC(=O)OC(=O)CC(F)F with 10 partners: lowest calculated barriers found (gas phase, no zero-point energy; reactants and products apart; closed-shell steps only; from a machine-learned potential, ±0.04 eV)

barrier and reaction energy in eV
methylenetrimethylphosphorane → CC(=O)OP(C)(C)(C)CC(=O)CC(F)F   0.08   -1.32
hydrogen chloride → CC(=O)O.O=C(Cl)CC(F)F   0.54   -0.08
vinyl alcohol → CC(O)(CC=O)OC(=O)CC(F)F   0.78   -0.86
dimethylamine → CN(C)C(C)(O)OC(=O)CC(F)F   1.10   -0.52
ammonia → CC(N)(O)OC(=O)CC(F)F   1.38   -0.43
methanethiol → CC(=O)O.CSC(=O)CC(F)F   1.73   -0.48
hydrogen sulfide → CC(O)(S)OC(=O)CC(F)F   1.77   -0.23
trimethylamine → CC=O.CN(C)COC(=O)CC(F)F   1.93   0.31
phosphine → CC(=O)OC(O)(P)CC(F)F   2.02   -0.33
nitrone → C=NOC(CC(F)F)(OC)OC(C)=O   2.52   -0.26